[1,6] hydrogen shift: 4 computed examples (gas phase, electronic energies; machine-learned potential)

barrier, reaction energy in kcal/mol
N=C=C(N)C(F)=C=S | N#C/C(N)=C(/F)[C]S | 12.4 ± 0.6 | -7.5 ± 0.6
C/N=C/C(N)=C=C(C)O | C/[NH+]=C/C(N)=C=C(C)[O-] | 23.1 ± 0.7 | 22.2 ± 0.6
C#C/C(=N\SS)NCC | C=C=C(N=S=S)NCC | 28.4 ± 0.7 | 8.4 ± 0.6
C=C(S)O/C(=C\C)C(O)=C=S | C=C([S-])O/C(=C\C)C(=[OH+])C=S | 29.8 ± 2.1 | -1.1 ± 2.1